Calculated reaction energies (electronic energies, gas phase; relative to separate molecules; products apart, ions in contact; closed-shell steps only; from a machine-learned potential)

Cl[C@@H]1OC[C@@H:2]([PH2:1])[O:3]1>>ClC(OC[CH:2]=[PH:1])[OH:3]
broken P1–H4, C2–O3; formed O3–H4
ΔE 8.6 ± 0.5 kcal/mol

P[C@H]1O[C@H:3]([Cl:4])[O:2][CH2:1]1>>PC(O[CH:3]=[O:2])[CH2:1][Cl:4]
broken C1–O2, C3–Cl4; formed C1–Cl4
ΔE -11.3 ± 0.5 kcal/mol

P[C@@H:1]1CO[C@@H:2]([Cl:3])[O:4]1>>P[CH:1](CO[CH:2]=[O:4])[Cl:3]
broken C1–O4, C2–Cl3; formed C1–Cl3
ΔE -11.6 ± 0.5 kcal/mol

Cl[C@@H:5]1[O:4][CH2:3][C@@H:2]([PH2:1])[O:6]1>>Cl[CH:5]=[O:4].[PH2:1][CH2:3][CH:2]=[O:6]
broken P1–C2, C3–O4, C5–O6; formed P1–C3
ΔE 4.9 ± 0.5 kcal/mol

P[C@@H]1[CH2:1][O:2][C@@H:3](Cl)[O:4]1>>Cl[CH:3]=[O:2].PC1[CH2:1][O:4]1
broken C1–O2, C3–O4; formed C1–O4
ΔE 31.2 ± 0.5 kcal/mol


CON(C=O)/C(=C(\C)[SH:3])[CH2:1][SH:2]>>CON(C=O)C(C(C)=[S:3])=[CH2:1].[SH2:2]
broken C1–S2, S3–H4; formed S2–H4
ΔE 19.2 ± 0.8 kcal/mol

C/[C:4](S)=C(/CS)[N:3](C=O)[O:2][CH3:1]>>C[CH:4](S)/C(CS)=[N:3]\C=O.[CH2:1]=[O:2]
broken C1–H5, O2–N3; formed C4–H5
ΔE -16.7 ± 0.8 kcal/mol

CON(/C(C[SH:3])=C(\C)S)[CH:1]=[O:2]>>CON1/C(=C(\C)S)C[S:3][CH:1]1[OH:2]
broken S3–H4; formed C1–S3, O2–H4
ΔE 1.3 ± 0.8 kcal/mol

C/[C:4](S)=C(/CS)[N:3](C=O)[O:2][CH3:1]>>C[CH:4](S)/C(CS)=[N:3]/C=O.[CH2:1]=[O:2]
broken C1–H5, O2–N3; formed C4–H5
ΔE -20.4 ± 0.8 kcal/mol

C/C(S)=C(/CS)[N:3](C=[O:4])[O:2][CH3:1]>>C/C(S)=C(CS)\[N:3]=C\[OH:4].[CH2:1]=[O:2]
broken C1–H5, O2–N3; formed O4–H5
ΔE -15.7 ± 0.8 kcal/mol


CC(C[C+](CO)[CH3:1])=[O:2]>>CC(CC(CO)=[CH2:1])=[OH+:2]
broken C1–H3; formed H3–O2
ΔE -20.0 ± 0.3 kcal/mol


CS[C@:3]1([CH3:4])[C@@H]2C[C@@H]2[C@H:2]1C#[CH:1]>>CS[C:3]([C@@H]1C[C@@H]1[CH:2]=C=[CH2:1])=[CH2:4]
broken C2–C3, C4–H5; formed C1–H5
ΔE -7.2 ± 0.7 kcal/mol


CN/[C:1](=C(\N)N(C)C)[Br:2]>>C[NH+]=[C:1]=C(N)N(C)C.[Br-:2]
broken C1–Br2
ΔE 3.4 ± 0.7 kcal/mol

CN/C(Br)=C(\[NH2:1])[N:2](C)C>>CN/C(Br)=C(\[NH-:1])[NH+:2](C)C
broken N1–H3; formed N2–H3
ΔE 27.7 ± 0.6 kcal/mol

CN(C)/C(=C(\Br)[NH:2][CH3:1])[NH2:3]>>CN(C)C(C(Br)=[NH:2])=[NH:3].[CH4:1]
broken C1–N2, N3–H4; formed C1–H4
ΔE -2.8 ± 0.6 kcal/mol

CN/[C:1](Br)=C(\N)[N:2](C)[CH3:3]>>CN[C:1](Br)(/C(N)=[N:2]/C)[CH3:3]
broken N2–C3; formed C1–C3
ΔE -25.7 ± 0.6 kcal/mol


CC1=CC(C)=[CH:1][CH:2]1C>>CC1=CC(C)=[C:2](C)[CH2:1]1
broken C2–H3; formed C1–H3
ΔE -1.6 ± 0.3 kcal/mol

CC1=C[CH:1]([CH3:2])[C:3](C)=C1>>CC1=C[C:3](C)([CH3:2])[CH:1]=C1
broken C1–C2; formed C2–C3
ΔE 2.1 ± 0.3 kcal/mol

CC1=[CH:1]C([CH3:2])[C:3](C)=C1>>CC1=C[C@:3]2(C)[C@H]([CH2:1]1)[CH2:2]2
broken C2–H4; formed C1–H4, C2–C3
ΔE 11.0 ± 0.3 kcal/mol

CC1=[CH:1]C([CH3:2])[C:3](C)=C1>>CC1=C[C@H:3](C)[C@@H]2[C@H:1]1[CH2:2]2
broken C2–H4; formed C1–C2, C3–H4
ΔE 11.7 ± 0.3 kcal/mol


BC(/[CH:1]=N/[CH3:2])[C:3](C[SiH3])=[CH2:4]>>B[C@H]1[C@H:1](N=[CH2:2])[C@@:3]1(C[SiH3])[CH3:4]
broken C2–H5; formed C1–C3, C4–H5
ΔE 5.2 ± 0.6 kcal/mol


CB(NS)[NH2:1].CO/N=[C:2](/C)[Br:3]>>CO/N=[C:2](/C)[NH:1]B(C)NS.[BrH:3]
broken N1–H4, C2–Br3; formed N1–C2, H4–Br3
ΔE -3.2 ± 0.8 kcal/mol


C[N:1]([NH2:2])[C@:3]12C[C@H](CS1)[C:4]2=[NH:5]>>C/[N:1]=[C:3]1\CC([C:4]#[N:5])CS1.[NH3:2]
broken N1–N2, C3–C4, N5–H6; formed N2–H6
ΔE -40.4 ± 0.7 kcal/mol

N=C1[C@H]2CS[C@]1([N:2]([CH3:1])[NH2:3])C2>>N=C1[C@H]2CS[C@]1([N:2]=[CH2:1])C2.[NH3:3]
broken C1–H4, N2–N3; formed N3–H4
ΔE -5.4 ± 0.7 kcal/mol

CN(N)[C@:1]12C[C@H](CS1)[C:2]2=[NH:3]>>CN(N)[C@@H:1]1C[C@@H]([C:2]#[N:3])CS1
broken C1–C2, N3–H4; formed C1–H4
ΔE -25.8 ± 0.7 kcal/mol

CN(N)[C@]12C[C@H:1](CS1)[C:2]2=[NH:3]>>CN(N)C1([C:2]#[N:3])C[CH2:1]CS1
broken C1–C2, N3–H4; formed C1–H4
ΔE -25.7 ± 0.7 kcal/mol


C=CC[C:1]1([NH2:2])C[NH:3]1>>C=CC[C:1](C[NH2:3])=[NH:2]
broken C1–N3, N2–H4; formed N3–H4
ΔE -14.1 ± 0.5 kcal/mol

C=CC[C:1]1(N)[CH2:2][NH:3]1>>C=CC[CH:1](N)[CH:2]=[NH:3]
broken C1–N3, C2–H4; formed C1–H4
ΔE -10.0 ± 0.5 kcal/mol

C=CC[C:1]1([NH2:2])C[NH:3]1>>C=CC[C:1]1=[N:3]C1.[NH3:2]
broken C1–N2, N3–H4; formed N2–H4
ΔE 24.0 ± 0.5 kcal/mol

C(=[CH2:1])[CH2:2][C:3]1([NH2:4])CN1>>C([CH3:1])=[CH2:2].C1N[C:3]1=[NH:4]
broken C2–C3, N4–H5; formed C1–H5
ΔE 29.1 ± 0.5 kcal/mol

C=C[CH2:1][C:2]1([NH2:3])CN1>>C=C/[CH:1]=[C:2]1\CN1.[NH3:3]
broken C1–H4, C2–N3; formed N3–H4
ΔE 25.0 ± 0.5 kcal/mol


CSC([N:3](C)[CH2:2][CH3:1])/[C:4](C)=C\[OH:5]>>CS[C@@H]([NH:3]C)[C@H:4](C)C=[O:5].[CH2:1]=[CH2:2]
broken C1–H6, C2–N3, O5–H7; formed N3–H7, C4–H6
ΔE 17.5 ± 0.8 kcal/mol

CCN(C)[CH:1](/C(C)=[CH:4]\O)[S:2][CH3:3]>>CCN(C)/[CH:1]=C(/C)[CH:4](O)[CH2:3][SH:2]
broken C1–S2, C3–H5; formed S2–H5, C3–C4
ΔE 2.9 ± 0.8 kcal/mol

CCN(C(SC)/[C:2](C)=[CH:3]\O)[CH3:1]>>CCN1[C@H](SC)[C@:2](C)([CH2:3]O)[CH2:1]1
broken C1–H4; formed C1–C2, C3–H4
ΔE 3.0 ± 0.8 kcal/mol


C[C@@H]1[O:1][C@H:2]1F.O=[N:5][S:4]C=[CH2:3]>>C[C@@H]1[O:1][S+:4]=C[CH2:3][C@H:2]1F.O=[N-:5]
broken O1–C2, S4–N5; formed O1–S4, C2–C3
ΔE 0.9 ± 2.1 kcal/mol

F[C@@H]1O[C@H]1[CH3:1].O=NS[CH:3]=[CH2:2]>>O=NS[C@H:3]([CH2:1][C@@H]1O[C@H]1F)[CH3:2]
broken C1–H4; formed C1–C3, H4–C2
ΔE -23.8 ± 0.7 kcal/mol